Calculated start, saddle point and product (electronic energies, gas phase; ±3 kJ/mol)

C=C(O)C(CC)OCN → CC[C@H]1OCN[C@]1(C)O

22
reactant, positions in Å
C 2.38 -0.70 0.28
C 1.27 -0.85 -0.43
O 1.27 -1.59 -1.58
C -0.09 -0.34 0.01
C -0.70 -1.25 1.05
C -2.15 -0.89 1.36
O 0.00 0.96 0.57
C -0.20 1.99 -0.37
N 0.67 1.83 -1.52
H 2.34 -0.16 1.22
H 3.32 -1.11 -0.06
H 0.64 -1.20 -2.19
H -0.74 -0.30 -0.87
H -0.09 -1.19 1.95
H -0.63 -2.28 0.68
H -2.77 -0.99 0.47
H -2.56 -1.54 2.13
H -2.22 0.13 1.71
H -0.04 2.91 0.20
H -1.23 1.98 -0.74
H 1.64 1.97 -1.27
H 0.42 2.50 -2.24

22
transition state, 237 kJ/mol above the reactant
C 2.23 -0.18 0.02
C 1.03 -0.51 -0.65
O 1.09 -1.32 -1.71
C -0.32 -0.22 -0.05
C -0.68 -1.23 1.03
C -2.10 -1.03 1.54
O -0.31 1.06 0.52
C -0.07 2.05 -0.49
N 1.01 1.61 -1.31
H 2.14 -0.02 1.08
H 3.11 -0.70 -0.32
H 0.24 -1.31 -2.17
H -1.07 -0.26 -0.86
H 0.04 -1.12 1.84
H -0.56 -2.23 0.61
H -2.83 -1.15 0.73
H -2.34 -1.76 2.31
H -2.22 -0.03 1.95
H 0.12 2.96 0.08
H -0.99 2.18 -1.07
H 2.07 0.99 -0.55
H 0.98 2.09 -2.20

22
product, -69 kJ/mol relative to the reactant
C 2.09 0.10 0.07
C 0.89 0.13 -0.85
O 1.14 -0.76 -1.90
C -0.46 -0.14 -0.15
C -0.48 -1.19 0.93
C -1.88 -1.42 1.48
O -0.85 1.12 0.38
C -0.12 2.14 -0.33
N 0.68 1.51 -1.35
H 1.96 0.80 0.89
H 2.23 -0.90 0.48
H 0.31 -0.94 -2.35
H -1.17 -0.44 -0.95
H 0.18 -0.88 1.74
H -0.08 -2.12 0.51
H -2.57 -1.72 0.68
H -1.89 -2.21 2.23
H -2.27 -0.51 1.93
H 0.51 2.65 0.40
H -0.81 2.86 -0.77
H 2.96 0.38 -0.51
H 0.15 1.44 -2.21

Bond lengths, start to saddle to product (Å; atoms in order): N9-H21 1.01, 1.44, 2.68; C1-H21 3.18, 1.31, 1.09; C2-N9 2.95, 2.22, 1.47